Calculated reaction path (gas phase, electronic energies; from a machine-learned potential, ±0.3 kcal/mol)

C=C(O)C(=C=O)C=O → O=CC1=C(O)CC1=O (ring closure (ring of 4))

12
reactant, positions in Å
C 0.953 0.950 1.245
C -0.106 0.594 0.512
O -1.375 1.044 0.699
C -0.027 -0.328 -0.640
C 0.771 -0.008 -1.653
O 1.459 0.247 -2.542
C -0.787 -1.581 -0.722
O -1.478 -1.998 0.174
H 0.863 1.666 2.049
H 1.916 0.507 1.054
H -1.418 1.510 1.538
H -0.677 -2.134 -1.670

12
transition state, 21.9 kcal/mol above the reactant
C 1.029 1.050 0.769
C -0.220 0.407 0.640
O -1.347 0.717 1.257
C -0.160 -0.454 -0.477
C 0.906 0.171 -1.112
O 1.565 0.426 -2.042
C -0.956 -1.592 -0.914
O -1.907 -2.019 -0.297
H 1.085 2.072 1.130
H 1.888 0.425 0.966
H -1.147 1.307 1.991
H -0.642 -2.043 -1.870

12
product, -0.7 kcal/mol relative to the reactant
C 1.030 1.032 0.508
C -0.266 0.279 0.706
O -1.135 0.297 1.695
C -0.241 -0.415 -0.469
C 1.037 0.225 -0.828
O 1.807 0.181 -1.748
C -1.123 -1.393 -1.104
O -2.144 -1.800 -0.592
H 0.939 2.112 0.393
H 1.832 0.787 1.202
H -0.841 0.907 2.377
H -0.799 -1.744 -2.095

Changing bonds at start, saddle and product (Å; atoms numbered as listed): C1–C5 3.06, 2.08, 1.56